[4+2] cycloaddition, calculated barrier and reaction energy (electronic energies, gas phase; relative to separate molecules; machine-learned potential, ±0.8 kcal/mol)

(barrier, reaction energy; kcal/mol)
C#CC(=O)F.S=C1C=N1 → O=C(F)C1=CSC2=NC12: 18, -44
C=C(C)P(C)F.COn1cnc(Br)c1 → CON1[C@H]2C[C@@](C)(P(C)F)[C@@H]1C(Br)=N2: 21, -16
C#CC(=O)F.S=C1C=N1 → FC1=C=CN2C(=S)C2O1: 23, +8
C#CC(=O)F.S=C1C=N1 → C#C[C@]1(F)O[C@@H]2N=C2S1: 23, +10
C#CC(=O)F.S=C1C=N1 → O=C(F)C1=CN2C=C2S1: 28, -13
C=C(C)/C=N/Cl.C=C(C)C(C)=N → CC1=C(C)NCC(C)(/C=N/Cl)C1: 31, -30
C#CC#CC.FC1=CC(F)O1 → CC1=C=C=C[C@H]2[C@H](F)O[C@@]12F: 34, -24
C=C(CF)ON.C=C1C=CN1 → NO[C@]1(CF)CCC2=C[C@H]1N2: 35, +1
C#CC#CC.FC1=CC(F)O1 → CC1=C=C=C[C@]2(F)O[C@@H](F)[C@H]12: 35, -24
Cl/C=N/Cl.N#CC1=CCC1 → Cl[C@H]1N=C=C2CC[C@@H]2N1Cl: 37, +30
Cl/C=N/Cl.N#CC1=CCC1 → Cl[C@H]1N=C=C2CC[C@H]2N1Cl: 39, +22
C=C1C=NC1C.CCN1CC1=N → CCN1C[C@]12NCC1=CN2[C@@H]1C: 51, +35